Calculated reactions, lowest barriers found (gas phase, electronic energies; relative to separate molecules; closed-shell steps only; machine-learned potential, ±0.6 kcal/mol)

**C=C=NC(=N)Cl.CCN(C)C**
- C=C(CCN(C)C)/N=C(\N)Cl: ΔE = -35.9 kcal/mol, activation energy 58.0 kcal/mol


**CC(=O)SC1(C)CS1**
- CC(=S)COC(C)=S: ΔE = 12.0 kcal/mol, activation energy 36.4 kcal/mol
- CC(=O)SCC(C)=S: ΔE = -2.0 kcal/mol, activation energy 55.9 kcal/mol
- C=C(O)SC1(C)CS1: ΔE = 20.0 kcal/mol, activation energy 70.1 kcal/mol
- CC(=O)CSC(C)=S: ΔE = -1.5 kcal/mol, activation energy 72.0 kcal/mol